[1,4] hydrogen shift: 6 computed examples (electronic energies, gas phase; closed-shell steps only; from a machine-learned potential)

(barrier, reaction energy; kcal/mol)
CP(C)/C=C/OC(F)(F)F>>C=P(C)=CCOC(F)(F)F  68 ± 1  34 ± 1
CC1O/C(=N/O)C(O)=C1O>>CC1[OH+]/C(=N/O)C(O)=C1[O-]  116 ± 1  54 ± 1
C=C([SiH3])C=N>>C=C([SiH2-])C=[NH2+]  48 ± 1  46 ± 2
CCC1C=NSC1>>CCC1=CN=[SH]C1  53 ± 1  41 ± 1
C=CSC>>[CH2-]/[S+]=C/C  82 ± 2  35 ± 1
C#C/C=C/OS(=O)(=O)O>>C=C=C[C]OS(=O)(=O)O  96 ± 1  51 ± 1